Calculated reaction energies (electronic energies, gas phase; products apart; ±0.02 eV)

# O=C(OC[SiH3])OCBr

| product | reaction energy (eV) |
|---|---|
| BrCOC1OC[SiH2]O1 | -0.73 |
| C=O.O=C(Br)OC[SiH3] | 1.07 |
| C[SiH2]OC(=O)OCBr | -2.05 |
| C=[SiH2].O=C(O)OCBr | 1.23 |
| CBr.O=C1OC[SiH2]O1 | -1.20 |
| O=COCBr.O=C[SiH3] | 1.25 |
| O=C[SiH3].O[C]OCBr | 3.10 |